Calculated reactions, lowest barriers found (electronic energies, gas phase; reactants and products apart; machine-learned potential)

Reactant: Cl[C@]12C[C@@H]1[SiH2]CCO2
Product: ClC1=CC[SiH2]CCO1
Barrier: 43 ± 1 kcal/mol
Reaction energy: -31 ± 1 kcal/mol


Reactant: OC(Cl)(Cl)Br
Product: Br.O=C(Cl)Cl
Barrier: 33 ± 1 kcal/mol
Reaction energy: -6 ± 1 kcal/mol

Reactant: OC(Cl)(Cl)Br
Product: Cl.O=C(Cl)Br
Barrier: 36 ± 1 kcal/mol
Reaction energy: -7 ± 1 kcal/mol


Reactant: CCCP(CCl)SC
Product: CCCP(Cl)CSC
Barrier: 36 ± 1 kcal/mol
Reaction energy: -6 ± 1 kcal/mol

Reactant: CCCP(CCl)SC
Product: CCC/P=C/Cl.CS
Barrier: 68 ± 1 kcal/mol
Reaction energy: 40 ± 1 kcal/mol


Reactant: CC1=COC(C)(O)C1
Product: CC(=O)CC(C)C=O
Barrier: 40 ± 1 kcal/mol
Reaction energy: -4 ± 1 kcal/mol

Reactant: CC1=COC(C)(O)C1
Product: Cc1coc(C)c1.O
Barrier: 61 ± 1 kcal/mol
Reaction energy: 3 ± 1 kcal/mol

Reactant: CC1=COC(C)(O)C1
Product: C=C1CC(C)=CO1.O
Barrier: 67 ± 1 kcal/mol
Reaction energy: 20 ± 1 kcal/mol

Reactant: CC1=COC(C)(O)C1
Product: C=C(O)CC(C)C=O
Barrier: 70 ± 1 kcal/mol
Reaction energy: 11 ± 1 kcal/mol


Reactant: O=C(Cl)C(F)Cl.O=C1OC=C2ONN12
Product: O=C1O[C@H](O/C(Cl)=C(\F)Cl)[C@H]2ONN12
Barrier: 39 ± 1 kcal/mol
Reaction energy: -20 ± 1 kcal/mol


Reactant: N=C1S[C@H]2N[C@@H]1C2=C=O
Product: N=C(S)C1N=CC1=C=O
Barrier: 28 ± 1 kcal/mol
Reaction energy: -2 ± 1 kcal/mol

Reactant: N=C1S[C@H]2N[C@@H]1C2=C=O
Product: N=C1SC=[NH+]C1C#C[O-]
Barrier: 37 ± 1 kcal/mol
Reaction energy: 16 ± 1 kcal/mol

Reactant: N=C1S[C@H]2N[C@@H]1C2=C=O
Product: N=C1C=[NH+]C(C#C[O-])S1
Barrier: 37 ± 2 kcal/mol
Reaction energy: 17 ± 1 kcal/mol


Reactant: C=C[C@H](C)[C@H](O)SC
Product: C=CC(C)C=O.CS
Barrier: 49 ± 1 kcal/mol
Reaction energy: 15 ± 1 kcal/mol

Reactant: C=C[C@H](C)[C@H](O)SC
Product: CS[C@H]1OCC[C@@H]1C
Barrier: 76 ± 1 kcal/mol
Reaction energy: -10 ± 1 kcal/mol


Reactant: O=C=NN1C=CNC1
Product: N#COC1C=NCN1
Barrier: 11 ± 1 kcal/mol
Reaction energy: -15 ± 1 kcal/mol

Reactant: O=C=NN1C=CNC1
Product: C1=NCN=C1.N=C=O
Barrier: 12 ± 1 kcal/mol
Reaction energy: -32 ± 1 kcal/mol


Reactant: CC(C)=C=NC(C)PCO
Product: C=CPCO.CC(C)C#N
Barrier: 37 ± 1 kcal/mol
Reaction energy: -3 ± 1 kcal/mol

Reactant: CC(C)=C=NC(C)PCO
Product: C/C=N/C=C(C)C.OC=P
Barrier: 39 ± 1 kcal/mol
Reaction energy: 8 ± 1 kcal/mol

Reactant: CC(C)=C=NC(C)PCO
Product: CC(C)=C1NC(C)PCO1
Barrier: 55 ± 1 kcal/mol
Reaction energy: -15 ± 1 kcal/mol


Reactant: CO/C(Cl)=N/OC(O)Cl
Product: CO/C(Cl)=N/OC=O.Cl
Barrier: 24 ± 1 kcal/mol
Reaction energy: 0 ± 1 kcal/mol

Reactant: CO/C(Cl)=N/OC(O)Cl
Product: CO/C(Cl)=N/O.O=CCl
Barrier: 48 ± 1 kcal/mol
Reaction energy: 9 ± 1 kcal/mol

Reactant: CO/C(Cl)=N/OC(O)Cl
Product: COC1=NOC(Cl)O1.Cl
Barrier: 55 ± 1 kcal/mol
Reaction energy: 1 ± 1 kcal/mol

Reactant: CO/C(Cl)=N/OC(O)Cl
Product: CN(OC(O)Cl)C(=O)Cl
Barrier: 58 ± 1 kcal/mol
Reaction energy: -16 ± 1 kcal/mol

Reactant: CO/C(Cl)=N/OC(O)Cl
Product: COC(Cl)N=O.O=CCl
Barrier: 62 ± 1 kcal/mol
Reaction energy: 29 ± 1 kcal/mol


Reactant: C=CC(=C)P(C)OC
Product: C=C/C(C)=P/C.C=O
Barrier: 50 ± 1 kcal/mol
Reaction energy: 27 ± 1 kcal/mol

Reactant: C=CC(=C)P(C)OC
Product: C=C/C(C)=P\C.C=O
Barrier: 51 ± 1 kcal/mol
Reaction energy: 27 ± 1 kcal/mol

Reactant: C=CC(=C)P(C)OC
Product: C=C=CC.C=POC
Barrier: 60 ± 1 kcal/mol
Reaction energy: 40 ± 1 kcal/mol

Reactant: C=CC(=C)P(C)OC
Product: C=CC(C)=P(=C)OC
Barrier: 67 ± 2 kcal/mol
Reaction energy: 34 ± 1 kcal/mol

Reactant: C=CC(=C)P(C)OC
Product: C=CC1CCOP1C
Barrier: 92 ± 1 kcal/mol
Reaction energy: -17 ± 1 kcal/mol


Reactant: CSC/C(=C\S)N(C)S
Product: C=C(C=S)N(C)S.CS
Barrier: 35 ± 1 kcal/mol
Reaction energy: 21 ± 1 kcal/mol

Reactant: CSC/C(=C\S)N(C)S
Product: C=C(CS)N(C)S.C=S
Barrier: 45 ± 1 kcal/mol
Reaction energy: 28 ± 1 kcal/mol

Reactant: CSC/C(=C\S)N(C)S
Product: C=N/C(=C/S)CSC.S
Barrier: 52 ± 2 kcal/mol
Reaction energy: 7 ± 1 kcal/mol

Reactant: CSC/C(=C\S)N(C)S
Product: CSC/C(CS)=[N+](/C)[S-]
Barrier: 52 ± 1 kcal/mol
Reaction energy: 0 ± 1 kcal/mol

Reactant: CSC/C(=C\S)N(C)S
Product: CSCC(C=S)N(C)S
Barrier: 65 ± 1 kcal/mol
Reaction energy: 5 ± 1 kcal/mol